Computed reactions and their energies (gas phase, electronic energies; products apart)

Start: C[SiH2]/N=C(/C)C=N

| product | reaction energy (kcal/mol) |
|---|---|
| CC1=CN[SiH](C)N1 | -36.8 ± 0.5 |
| C/[SiH]=N/C(C)=C\N | 14.4 ± 0.5 |
| CC1=N[SiH](C)N=C1.[H][H] | 0.2 ± 0.5 |
| C/[SiH]=[NH+]\[C-](C)C=N | 24.5 ± 2.1 |
| C=C(C=N)N[SiH2]C | -2.4 ± 0.5 |
| CC1=N[SiH](C)NC1 | -36.2 ± 0.5 |